Loss of hydrogen fluoride: 10 computed examples (gas phase, electronic energies; products apart; closed-shell steps only; ±2 kJ/mol)

(reaction energy; kJ/mol)
FC1(S)OCC[SiH2]O1 | F.S=C1OCC[SiH2]O1 | +30
CCC(=S)C(N)(F)Br | CCC(=S)C(=N)Br.F | +49
CC(O)O/C(O)=C(/F)S | CC(O)OC(O)=C=S.F | +95
C[C@@H]1[C@@H](F)C(=O)[C@@](C)(F)[C@H]1C | C=C1C(=O)[C@H](F)[C@@H](C)[C@@H]1C.F | +49
O=CC(CCl)C(F)F | F.O=C/C(=C\F)CCl | +70
N[C@@H](CO)C[C@H](F)CF | C=C(F)CC(N)CO.F | +35
O=CC(CC(F)F)C(F)(F)F | F.O=CC(CC(F)F)=C(F)F | +109
C=C(F)CC#CC | C#CCC#CC.F | +124
C=C(F)C(C)=C=CC | C#CC(C)=C=CC.F | +119
O=CC(F)CC(F)F | F.O=C=CCC(F)F | +46